Computed reactions, easiest found (gas phase, electronic energies; ±0.7 kcal/mol)

reaction, reaction energy, barrier (kcal/mol)
BN(C)C(C)/C=N/C=N/N -> CC1CN(/C=N/N)BN1C | -45 | 39
BN(C)C(C)/C=N/C=N/N -> BN(C)C(C)/C=N/[C-]=N/[NH3+] | 47 | 56
BN(C)C(C)/C=N/C=N/N -> BN(C)C(C)C/N=C/N=N | 12 | 100